Loss of ethanol: 7 computed examples (gas phase, no zero-point energy; products apart; closed-shell steps only)

barrier, reaction energy in kJ/mol
CCONC(Cl)NC → CCO.CNC(=N)Cl: 272 ± 2, -123 ± 2
CC#CC(=O)OCC → C=C=C=C=O.CCO: 319 ± 1, 185 ± 1
OCCC1C=CCC1 → C1=CCC=C1.CCO: 328 ± 1, 76 ± 1
CCO[C@@]1(Cl)C[C@@H]1C → CC1C=C1Cl.CCO: 355 ± 2, 191 ± 2
CCOC1=NNC1C → CC1C2=NN21.CCO: 414 ± 2, 317 ± 2
CCNC(CCO)C(C)=O → CC/N=C/C(C)=O.CCO: 458 ± 3, 70 ± 3
CCNC(CCO)C(C)=O → CC/N=C\C(C)=O.CCO: 459 ± 3, 97 ± 3